Isomers, calculated energies in kcal/mol (electronic energies, gas phase; best shapes found; machine-learned potential, ±0.6 kcal/mol)

isomer,energy
C=C(C)SP(S)CS,0.0
CC1(CS)SP1CS,4.4
CC1(S)CSP1CS,6.8
CC(CS)=P(=S)CS,13.1
C=C(CS)P(S)CS,14.0
CC1(CS)S[PH]12CS2,26.2
CC(S)(CS)/P=C/S,27.1

---

isomer,energy
C[C@]12C=N[C@H](CC1)N2,0.0
CC1=CCN(C=N)C1,2.7
C=CC1(C)CN=CN1,5.3
CC12CCN(C=N1)C2,8.1
C[C@H]1[C@@H]2N=CN[C@]12C,10.8
C=CC(=C)C/N=C\N,17.4
C=N/C=N\C(C)=C/C,24.1

---

isomer,energy
C=CC(=O)N=C=S,0.0
S=C=NC1=CCO1,32.4
S=C/N=C1/C=CO1,49.1
S=C1N=C=CCO1,58.8

---

isomer,energy
CC1(O)NC(=O)CC1=O,0.0
CC(=O)C(=O)CC(N)=O,5.0
C=C(O)C(=O)CC(N)=O,9.1
CC1(O)OC(N)=CC1=O,9.8
CC(=O)/C(O)=C\C(N)=O,13.4
CC(=O)C1(O)CC(=O)N1,16.5
CC1(O)OC(=N)CC1=O,16.7
CC(=O)C(=O)CC(=N)O,17.6
C=C1OC(N)(O)CC1=O,21.1
CC(=O)C1(O)CC(=N)O1,28.4

---

isomer,energy
C=C1S/C(=C\C)N1CF,0.0
C#CN(CF)C(=S)CC,13.1
C#CN(CF)/C(S)=C/C,26.2
CC1C=[C-][N+](CF)=C1S,36.0
C=[C-]/[N+](CF)=C(/S)C=C,52.6
C#C[NH+](CF)/C([S-])=C/C,57.5

---

isomer,energy
C=C(C)CC1(O)CC(C)=CC1=O,0.0
C=C(C)CC1(O)C=C(C)CC1=O,7.9
C=C(C)/C=C(\O)C(=O)CC(=C)C,14.4
C=C(C)CC(=O)C(=O)CC(=C)C,16.5